[R]C=N with methanethiol (addition): computed barriers for 14 substituents R (gas phase, no zero-point energy; relative to separate molecules; lowest routes found; from a machine-learned potential)

R = cyanomethyl: CS.N#CCC=N → CSC(N)CC#N

| R | barrier (kcal/mol) | reaction energy (kcal/mol) |
|---|---|---|
| methoxymethyl | 26.9 ± 0.5 | -21.1 ± 0.5 |
| 4-methoxyphenyl | 27.1 ± 0.8 | -15.2 ± 0.8 |
| allyl | 27.6 ± 0.5 | -19.9 ± 0.5 |
| H | 28.1 ± 0.3 | -22.5 ± 0.3 |
| tert-butyl | 28.1 ± 0.6 | -17.2 ± 0.6 |
| mercapto | 29.1 ± 0.3 | -16.6 ± 0.3 |
| carboxymethyl | 29.9 ± 0.6 | -18.6 ± 0.6 |
| 4-cyanophenyl | 30.9 ± 2.2 | -17.3 ± 0.8 |
| cyanomethyl | 31.0 ± 0.5 | -20.6 ± 0.5 |
| carbamoyl | 31.2 ± 0.5 | -20.0 ± 0.5 |
| methoxycarbonyl | 31.2 ± 2.1 | -21.5 ± 0.6 |
| hydroxy | 32.9 ± 0.4 | -9.9 ± 0.3 |
| trifluoromethoxy | 36.4 ± 0.7 | -17.0 ± 0.6 |
| fluoro | 36.9 ± 0.4 | -17.5 ± 0.3 |